Ring opening, calculated barrier and reaction energy (gas phase, no zero-point energy; machine-learned potential)

(barrier, reaction energy; kcal/mol)
ONN(Br)N1C(=S)N1COF>>ON/[N+](Br)=N\C([S-])=N\COF  1.9 ± 0.8  -15.3 ± 0.8
CCO[C@@]12OC[C@@H]1P2O>>CCOC1=P(O)=CCO1  12.0 ± 0.7  +5.4 ± 0.6
CC1(OCN)C=CO1>>C/C(=C\C=O)OCN  17.0 ± 0.6  -25.3 ± 0.6
CNSC1=C(Cl)N=CNS1>>CNSC(=S)/C(Cl)=N\C=N  19.8 ± 0.7  -2.0 ± 0.7
NC1C=CC1=O>>N/C=C/C=C=O  23.0 ± 0.4  -4.7 ± 0.4
FC1=N[C@@H]2[C@H](Br)[C@H]12>>FC1=CC(Br)C=N1  25.7 ± 2.1  -39.8 ± 0.5
CSC1(C)NC=C1C>>CS/C(C)=C(\C)C=N  26.7 ± 0.6  -16.0 ± 0.6
C=C1C=CN1>>C=C=CC=N  30.7 ± 0.4  -8.4 ± 0.4
CC1=C(CCSN=O)NC1>>C=C(C)C(=N)CCSN=O  31.2 ± 0.7  -18.4 ± 0.7
CC1=C(Br)N(C)CC=N1>>C=C/N=C(C)\C(Br)=N\C  34.9 ± 0.6  +7.6 ± 0.6
NC1C=CC1=O>>N/C=C\C=C=O  35.2 ± 0.4  -6.0 ± 0.4
CCC1=NCC1(C)N>>C=N/C(CC)=C(/C)N  42.6 ± 0.6  -6.2 ± 0.6
CCN1CC(N)C1=C=O>>CCN(C#C[O-])CC=[NH2+]  45.1 ± 2.1  +29.1 ± 2.1
CC(=O)CC1(O)CN1C>>[CH2-]/[N+](C)=C(\O)CC(C)=O  50.5 ± 0.7  +25.5 ± 0.6